[R]CC(=O)C=[N+]=[N-] (ring closure (ring of 5)): calculated barriers for 21 substituents R (electronic energies, gas phase; lowest routes found; from a machine-learned potential, ±0.6 kcal/mol)

R = ethyl: CCCC(=O)C=[N+]=[N-] → CCCc1cnno1

barrier, reaction energy (kcal/mol)
- ethyl  10  4
- allyl  10  5
- fluoromethyl  10  6
- chloromethyl  10  6
- 2-thienyl  10  6
- difluoromethyl  10  7
- amino  10  6
- propynyl  11  7
- dimethylphosphino  11  5
- ethynyl  11  7
- 2-furyl  11  6
- aminomethyl  11  6
- chloro  11  7
- trifluoromethyl  11  6
- carboxymethyl  11  7
- phenyl  11  5
- trifluoromethoxy  11  8
- dihydroxyboryl  11  9
- acetyl  12  7
- formyl  12  6
- hydroxymethyl  13  8